Isomers by computed energy, kcal/mol (gas phase, no zero-point energy; best shapes found; machine-learned potential, ±0.7 kcal/mol)

C=C(C)/C(C)=C\C/N=C\N < C[C@H]1C[C@]1(C)/C=C/N=C\N < C[C@H]1C[C@]1(C)C/C=N\C=N < C[C@]12C[C@]1(C)C2/C=N/CN
0.0, 5.3, 9.2, 30.4

N[C@H]1O[C@H]2C[C@@]2(C(=O)S)O1 < NC(O)OC1(C(=O)S)C=C1 < NC(O)OC1(C(O)=S)C=C1
0.0, 26.6, 29.7

F[CH+]c1ccccc1 < F[C@H]1[CH+]C=C[C@@H]2C=C21 < F[CH+][C@@]12C=C[C@H]1C=C2
0.0, 69.8, 77.2

N=CC1=C(O)C1Br < O/N=C/C=C=CBr < [O-]/[NH+]=C\C#CCBr < ONC=C=C=CBr
0.0, 12.8, 23.7, 35.5

N#CCN=S=O < N#CC[N+](=O)[S-] < N#CCN1OS1
0.0, 34.4, 58.9

N#CC[CH+]c1ccccc1 < C1#[N+]c2ccccc2CC1 < N#CCC1[C+]2C=CC1C=C2 < N#CC[CH+][C@]12C=C[C@@H]3[C@H]1[C@@H]32
0.0, 5.5, 71.9, 78.3